Substituent effects on [R]c1ccco1 with ozone ([3+2] cycloaddition), computed (gas phase, no zero-point energy; relative to separate molecules; lowest routes found)

R = methoxycarbonyl: COC(=O)c1ccco1.O=[O+][O-] → COC(=O)[C@]12OC=C[C@H]1OOO2

| R | barrier (kcal/mol) | reaction energy (kcal/mol) |
|---|---|---|
| hydroxymethyl | 2.3 ± 1.0 | -49.9 ± 1.0 |
| methoxycarbonyl | 7.0 ± 0.5 | -39.6 ± 0.6 |
| trifluoromethyl | 7.2 ± 1.2 | -44.6 ± 1.2 |
| chloro | 5.8 ± 0.8 | -46.3 ± 0.8 |
| 4-cyanophenyl | 5.1 ± 1.1 | -42.7 ± 1.1 |
| difluoromethyl | 5.2 ± 0.8 | -45.5 ± 0.8 |
| ethynyl | 8.1 ± 1.2 | -40.1 ± 1.3 |